Calculated reactions and barriers (gas phase, electronic energies; reactants and products apart; closed-shell steps only; ±3 kJ/mol)

F/C(Br)=N\[CH:4]=[CH2:3].FC(Cl)[C:2]#C[CH3:1] → F/C(Br)=N\[C@H:4]([C:2](=C=[CH2:1])[C@@H](F)Cl)[CH3:3] (addition): broken C1–H5; formed C2–C4, H5–C3; Ea = 145 kJ/mol, energy change -104 kJ/mol

* * *

CC(=O)O/[CH:1]=C/[N:2](C)[CH2:3]c1scc[cH:4]1 → CC(=O)O[C@@H:1](/C=[N:2]/C)[C@@H:4]1C=CSC1=[CH2:3] ([3,3] sigmatropic shift): broken N2–C3; formed C1–C4; Ea = 177 kJ/mol, energy change 36 kJ/mol

* * *

CN(C)/[CH:2]=[CH:1]/[CH2:3]C#N → CN(C)[C@@H:2]1[CH2:1][C@@H:3]1C#N (rearrangement): broken C3–H4; formed C1–H4, C2–C3; Ea = 284 kJ/mol, energy change 40 kJ/mol

CN(C)/[CH:1]=C/[CH2:2][C:3]#[N:4] → CN(C)[CH:1]1C=[CH:2][CH:3]=[N:4]1 (rearrangement): broken C2–H5; formed C1–N4, C3–H5; Ea = 305 kJ/mol, energy change 24 kJ/mol

CN(C)/[CH:1]=C/CC#[N:2] → CN(C)[C:1]1=CC[C][NH:2]1 (rearrangement): broken C1–H3; formed C1–N2, N2–H3; Ea = 391 kJ/mol, energy change 152 kJ/mol

* * *

CCC/C=C/[C:1](F)(C=[O:2])[PH:3][CH3:4] → CCC/C=C/[C:1](F)=C/[OH:2].[PH:3]=[CH2:4] (fragmentation): broken C1–P3, C4–H5; formed O2–H5; Ea = 194 kJ/mol, energy change 129 kJ/mol

CCC/[CH:1]=C/[C:2](F)(C=O)[PH:3][CH3:4] → CCC[CH2:1]/C=[C:2](\F)C=O.[PH:3]=[CH2:4] (fragmentation): broken C2–P3, C4–H5; formed C1–H5; Ea = 196 kJ/mol, energy change 108 kJ/mol

CCC/[CH:1]=C/[C:2](F)(C=O)[PH:3][CH3:4] → CCC[CH2:1]/C=[C:2](/F)C=O.[PH:3]=[CH2:4] (fragmentation): broken C2–P3, C4–H5; formed C1–H5; Ea = 198 kJ/mol, energy change 119 kJ/mol

CCC/C=C/[C:1](C=O)([F:2])[PH:3]C → CCC/C=C/[C:1](C=O)=[P:3]\C.[FH:2] (loss of hydrogen fluoride): broken C1–F2, P3–H4; formed F2–H4; Ea = 248 kJ/mol, energy change 12 kJ/mol

CCC/C=[CH:1]/[C:2](C=O)(PC)[F:3] → CCCC=[C:1]=[C:2](C=O)PC.[FH:3] (loss of hydrogen fluoride): broken C1–H4, C2–F3; formed F3–H4; Ea = 276 kJ/mol, energy change 64 kJ/mol

CC[CH2:1]/C=[CH:2]/C(F)(PC)[CH:3]=[O:4] → CC/[CH:1]=C/[C@H:2]1[C@@](F)(PC)[C@@H:3]1[OH:4] (rearrangement): broken C1–H5; formed C2–C3, O4–H5; Ea = 300 kJ/mol, energy change 74 kJ/mol